Calculated reaction energies (electronic energies, gas phase; reactants and products apart; closed-shell steps only; machine-learned potential, ±0.8 kcal/mol)

reactant: C[O:2][C:1](=O)OCS.[CH2-][S+](C)[CH3:3]
product: C[OH:2].[CH2-][S+](C)[CH2:3][C:1](=O)OCS
bonds: broken C1–O2, C3–H4; formed C1–C3, O2–H4
reaction energy: 8 kcal/mol